Computed reactions, easiest found (gas phase, no zero-point energy; products apart; machine-learned potential)

reaction, barrier, reaction energy (kJ/mol)
NC(S)(C=O)/C=C/O >> [NH3+]C([S-])(C=O)/C=C/O  109 ± 2  48 ± 2
NC(S)(C=O)/C=C/O >> N/C(C=O)=C\C(O)S  148 ± 9  -40 ± 2
NC(S)(C=O)/C=C/O >> N[C@]1(S)[C@@H](C=O)[C@H]1O  203 ± 2  28 ± 2
NC(S)(C=O)/C=C/O >> N[C@@]1(S)[C@@H](C=O)[C@H]1O  211 ± 2  28 ± 2
NC(S)(C=O)/C=C/O >> N/C(=C/CO)SC=O  246 ± 9  -16 ± 2
NC(S)(C=O)/C=C/O >> NC(=S)/C=C/O.[C-]#[O+].[H][H]  246 ± 3  51 ± 2
C=CC(F)(CC)NC >> C=C/C(=C/C)NC.F  160 ± 2  67 ± 2
C=CC(F)(CC)NC >> C=C/C(CC)=N\C.F  164 ± 2  54 ± 2
C=CC(F)(CC)NC >> C/C=C(/F)CC.C=N  268 ± 2  93 ± 2
C=CC(F)(CC)NC >> C/C=C(\F)NC.C=C  269 ± 2  114 ± 2
C=CC(F)(CC)NC >> CC[C@]1(F)[C@@H](C)N1C  305 ± 2  49 ± 2
C=CC(F)(CC)NC >> C=C.CC/C(F)=N/C  310 ± 2  73 ± 2
C=CC(F)(CC)NC >> C=[C-]C(F)(CC)[NH2+]C  312 ± 2  291 ± 2
C=CC(F)(CC)NC >> C=C/C(F)=C\C.CN  322 ± 2  99 ± 2
C=CC(F)(CC)NC >> CCC1(F)CCCN1  446 ± 2  -85 ± 2
C=CC(F)(CC)NC >> C=C/C(F)=N\C.CC  468 ± 2  72 ± 2
C1N[C@H]2S[C@@H]12 >> S=C1CNC1  175 ± 2  -4 ± 1
C1N[C@H]2S[C@@H]12 >> N=CC1CS1  180 ± 2  -69 ± 1
C1N[C@H]2S[C@@H]12 >> SC1=CNC1  186 ± 1  14 ± 1
C1N[C@H]2S[C@@H]12 >> SC1C=NC1  230 ± 1  -11 ± 1
C1N[C@H]2S[C@@H]12 >> SC1=CCN1  246 ± 8  8 ± 1
C1N[C@H]2S[C@@H]12 >> SC1C=CN1  297 ± 2  18 ± 2